Easiest reactions found, calculated (electronic energies, gas phase; products apart)

reactant: O=N[C@@]1(Cl)CCN[C@H]1[SiH3]
product: O/N=C(/Cl)CC/N=C/[SiH3]
reaction energy: -2.4 ± 0.6 kcal/mol
barrier: 23.3 ± 0.6 kcal/mol

reactant: O=N[C@@]1(Cl)CCN[C@H]1[SiH3]
product: Cl.O=NC1=C([SiH3])NCC1
reaction energy: 0.7 ± 0.6 kcal/mol
barrier: 53.8 ± 2.1 kcal/mol

* * *

reactant: CC(C)C(O)=C=C1NS1
product: CC(C)C(O)=C=C=[NH+][S-]
reaction energy: 1.0 ± 0.6 kcal/mol
barrier: 22.8 ± 0.6 kcal/mol

reactant: CC(C)C(O)=C=C1NS1
product: CC(C)C(O)=C=[C-][S+]=N
reaction energy: 9.5 ± 0.6 kcal/mol
barrier: 32.9 ± 0.6 kcal/mol

reactant: CC(C)C(O)=C=C1NS1
product: CC(C)C(=O)/C=C1/NS1
reaction energy: -26.1 ± 0.6 kcal/mol
barrier: 39.6 ± 0.6 kcal/mol

reactant: CC(C)C(O)=C=C1NS1
product: CC(C)/C(O)=C/C1=NS1
reaction energy: -29.1 ± 0.6 kcal/mol
barrier: 73.0 ± 0.6 kcal/mol

reactant: CC(C)C(O)=C=C1NS1
product: CCC.O=C=C=C1NS1
reaction energy: 12.8 ± 0.6 kcal/mol
barrier: 92.1 ± 0.6 kcal/mol

* * *

reactant: CNC1=C(C=N)C1S
product: C/N=C1/C(=C\N)C1S
reaction energy: -0.3 ± 0.6 kcal/mol
barrier: 22.0 ± 0.6 kcal/mol

reactant: CNC1=C(C=N)C1S
product: C/N=C1C=C/1C=N.S
reaction energy: 26.8 ± 0.6 kcal/mol
barrier: 34.6 ± 0.6 kcal/mol

reactant: CNC1=C(C=N)C1S
product: CN[C@@]12S[C@@H]1[C@H]2C=N
reaction energy: 0.8 ± 0.6 kcal/mol
barrier: 42.6 ± 0.6 kcal/mol

reactant: CNC1=C(C=N)C1S
product: CNC1=CC/1=C\NS
reaction energy: 23.7 ± 0.6 kcal/mol
barrier: 53.7 ± 0.6 kcal/mol

reactant: CNC1=C(C=N)C1S
product: CN=C=C(C=N)CS
reaction energy: -22.1 ± 0.6 kcal/mol
barrier: 78.5 ± 0.6 kcal/mol

* * *

reactant: C=CC(C)(CO)/N=C1/CO1
product: C=O.[C-]#[N+]C(C)(C=C)CO
reaction energy: 3.4 ± 0.7 kcal/mol
barrier: 18.1 ± 0.7 kcal/mol

reactant: C=CC(C)(CO)/N=C1/CO1
product: C/C=C(C)/N=C1/CO1.C=O
reaction energy: 16.7 ± 0.7 kcal/mol
barrier: 44.2 ± 0.7 kcal/mol

reactant: C=CC(C)(CO)/N=C1/CO1
product: C=C/C(C)=N/C1CO1.C=O
reaction energy: 13.5 ± 0.7 kcal/mol
barrier: 53.0 ± 0.7 kcal/mol

reactant: C=CC(C)(CO)/N=C1/CO1
product: C=C[C@@]1(C)CO[C@@]2(CO2)N1
reaction energy: -15.4 ± 0.7 kcal/mol
barrier: 57.6 ± 0.7 kcal/mol

reactant: C=CC(C)(CO)/N=C1/CO1
product: CC1(/N=C2/CO2)CCOC1
reaction energy: -8.4 ± 0.7 kcal/mol
barrier: 76.7 ± 0.7 kcal/mol